Calculated barriers (gas phase, no zero-point energy; relative to separate molecules; from a machine-learned potential)

**COC(=O)Cc1cccs1.[N-]=[N+]=N**

| product | barrier (eV) |
|---|---|
| COC(=O)C[C@]12NN=N[C@H]1C=CS2 | 1.30 ± 0.04 |

**C[C@]12N[C@@H](S)SC(=O)N1S2**

| product | barrier (eV) |
|---|---|
| CC1=[N+]([S-])C(=O)SC(S)N1 | 0.65 ± 0.03 |
| CC1(NC=S)SN1C(=O)S | 1.44 ± 0.03 |
| C[C@]12[NH2+][C@@H]([S-])SC(=O)N1S2 | 1.64 ± 0.03 |

**CSC(=C=C1CO1)C#N**

| product | barrier (eV) |
|---|---|
| C/[S+]=C(\C#N)C#CC[O-] | 1.64 ± 0.09 |
| C=S.N#CC#CC1CO1 | 1.90 ± 0.03 |
| C=S.N=C=C=C=C1CO1 | 2.75 ± 0.03 |

**CC1(C)[C@@H](F)[C@H]1N**

| product | barrier (eV) |
|---|---|
| CC(C)=CC=N.F | 1.63 ± 0.02 |
| CC(C)C(F)C=N | 2.18 ± 0.09 |
| CC(C)/C(F)=C/N | 2.85 ± 0.02 |
| CC(C)=C(N)CF | 3.06 ± 0.02 |